Computed reactions and their energies (gas phase, electronic energies; ±0.2 kcal/mol)

C1[C@H]2OOO[C@@H]12

| product | reaction energy (kcal/mol) |
|---|---|
| O=CC/C=[O+]\[O-] | -41.1 |
| O=CC/C=[O+]/[O-] | -35.1 |